Calculated reactions (electronic energies, gas phase; relative to separate molecules; closed-shell steps only)

CC1(C(N)N)CCCO1
→ CC1(C=N)CCCO1.N: barrier 59.2 ± 0.6 kcal/mol
→ C=C(CCCO)C(N)N: barrier 68.9 ± 0.6 kcal/mol
→ C=CCC(C)(O)C(N)N: barrier 87.1 ± 0.6 kcal/mol

---

C=C1CN=C1F.CC1CO1
→ C=C1CN2C[C@@H](C)O[C@@]12F: barrier 53.4 ± 0.7 kcal/mol
→ C=C1CN2[C@@H](C)CO[C@@]12F: barrier 53.6 ± 0.7 kcal/mol

---

C/N=C(/N)C1(C)CC(C)=NO1
→ CNC(=N)C1(C)CC(C)=NO1: barrier 44.3 ± 0.8 kcal/mol

---

FC1=NCC(S)CC1
→ F[C@@]12CC[C@@H](CN1)S2: barrier 43.9 ± 0.6 kcal/mol
→ FC1=NCC=CC1.S: barrier 69.8 ± 0.6 kcal/mol
→ F.[S-]C1CCC#[N+]C1: barrier 70.7 ± 0.6 kcal/mol
→ C=NC(F)CCC=S: barrier 74.4 ± 0.6 kcal/mol
→ C/N=C(/F)CCC=S: barrier 79.7 ± 0.6 kcal/mol
→ C=C(S)CCC(=N)F: barrier 82.5 ± 0.6 kcal/mol
→ CC/C(F)=N\CC=S: barrier 84.1 ± 0.6 kcal/mol

---

CCC(=C=S)NO
→ CC/C(C=S)=[NH+]/[O-]: barrier 30.1 ± 2.1 kcal/mol
→ CCC(=N)C(O)=S: barrier 35.2 ± 0.5 kcal/mol
→ CC/C(C=S)=N\O: barrier 46.4 ± 0.5 kcal/mol
→ CCC#CS.N=O: barrier 47.8 ± 0.5 kcal/mol
→ CCC1=C(S)ON1: barrier 56.4 ± 0.5 kcal/mol
→ C=C.ONC#CS: barrier 60.1 ± 0.5 kcal/mol
→ CCC(C#[S+])N[O-]: barrier 62.2 ± 0.5 kcal/mol

---

BCCN(C=C)C(N)CO
→ BCC/N=C\C.N=CCO: barrier 55.0 ± 0.7 kcal/mol
→ BCC/N=C\C.N/C=C\O: barrier 58.0 ± 0.7 kcal/mol
→ BCCN(C=C)CN.C=O: barrier 98.0 ± 0.7 kcal/mol